Loss of hydrogen sulfide, calculated barrier (electronic energies, gas phase; closed-shell steps only)

barrier in kJ/mol
C[C@@H](CCS)[C@@](C)(CN)CF>>C=C[C@H](C)[C@@](C)(CN)CF.S  311 ± 3
NOCCCS>>C=CCON.S  311 ± 2
NC1(S)C=CCC1=O>>N=C1C=CCC1=O.S  164 ± 2
CC1(S)CCC=NS1>>CC1=CCC=NS1.S  247 ± 9
N[C@@H](CF)O[C@H](O)S>>NC(CF)OC=O.S  151 ± 2
CC#CC(N)(O)S>>CC#CC(=N)O.S  155 ± 2
CC/C(NS)=C(\C)PC>>CCC(=N)/C(C)=P/C.S  171 ± 3
CC(C)(Br)C(F)CS>>C=C(F)C(C)(C)Br.S  328 ± 9
C[C@@](N)(CCN)[C@H](N)S>>CC(N)(C=N)CCN.S  170 ± 3
CC/C(NS)=C1/CC=CO1>>CCC(=N)c1ccco1.S  136 ± 3
C=C(C=O)/C(NS)=C(\N)O>>C=C(C=O)C(=N)C(N)=O.S  84 ± 3
NNC1C/C1=C(/O)CS>>C=C(O)C1=CC1NN.S  267 ± 9